Calculated reaction path (gas phase, no zero-point energy; machine-learned potential, ±0.4 kcal/mol)

[C]1OC2NN12 → N#COC=N

Reactant (Å):
N 0.13 1.04 -0.07
C -0.07 0.86 1.41
N -0.88 -0.04 -0.58
C 0.37 -0.38 -0.04
O 0.21 -0.45 1.38
H -0.79 0.05 -1.59
H 1.16 -0.95 -0.52

Transition state (Å), 3.6 kcal/mol above it:
N 0.05 1.10 0.03
C 0.28 0.87 1.37
N -1.01 -0.18 -0.51
C 0.20 -0.46 0.05
O 0.13 -0.49 1.45
H -0.87 -0.02 -1.50
H 1.06 -0.93 -0.40

Product (Å), at -94.8 kcal/mol:
N 0.98 2.36 1.01
C 0.33 1.41 0.95
N -0.86 -1.53 -0.26
C -0.18 -0.50 -0.18
O -0.41 0.34 0.91
H -0.62 -2.06 -1.09
H 0.60 -0.12 -0.84

Bond lengths, start to saddle to product (Å; atoms in order): N1-N3 1.56, 1.74, 4.49; N1-C4 1.44, 1.56, 3.31